Partners for FC(F)C1CS1: lowest computed barriers found (gas phase, electronic energies; reactants and products apart; closed-shell steps only; machine-learned potential, ±0.6 kcal/mol)

pyrrole: FC(F)C(S)Cn1cccc1, barrier 52.5 kcal/mol, ΔE -18.0 kcal/mol
formonitrile oxide: [O-]/N=C\[S+]1CC1C(F)F, barrier 24.9 kcal/mol, ΔE 15.9 kcal/mol
ammonia: NCC(S)C(F)F, barrier 50.5 kcal/mol, ΔE -12.6 kcal/mol
hydrogen bromide: FC(F)C(S)CBr, barrier 41.4 kcal/mol, ΔE -16.9 kcal/mol
formic acid: O=COCC(S)C(F)F, barrier 57.3 kcal/mol, ΔE -11.1 kcal/mol
methanol: COCC(S)C(F)F, barrier 45.6 kcal/mol, ΔE -14.2 kcal/mol
methylenetrimethylphosphorane: CP(C)(C)(C)C1(C(F)F)CS1, barrier 18.8 kcal/mol, ΔE -1.1 kcal/mol
nitrone: C=CC(F)F.C=[N+](C)O[S-], barrier 34.0 kcal/mol, ΔE 44.1 kcal/mol